Easiest reactions found, calculated (electronic energies, gas phase; relative to separate molecules; products apart, ions in contact; closed-shell steps only)

product, reaction energy, barrier (kcal/mol)

C1=NC2=C1ON2.C=C(NS)OC
CO/C(C[C@@]12C=N[C@@H]1NO2)=N/S	-99.9 ± 0.9	0.2 ± 0.9  (addition)

---

CCSOCN(C)O
C=NCOSCC.O	-20.6 ± 0.6	60.2 ± 0.6  (loss of water)
CCSO/C=N/C.O	-29.2 ± 0.6	63.1 ± 0.6  (loss of water)
CCSO/C=N\C.O	-28.5 ± 0.6	65.2 ± 0.6  (loss of water)
C=NO.CCSOC	14.0 ± 0.6	83.0 ± 0.6

---

C#C/C(C=N)=N\S
C#C/C(C=N)=[NH+]\[S-]	2.0 ± 0.5	49.5 ± 0.6  ([1,2] hydrogen shift)
N=CC1=C=CSN1	-1.8 ± 0.5	56.8 ± 0.6
C#CC(=C=N)[N-][SH2+]	57.7 ± 0.5	97.0 ± 0.6  ([1,4] hydrogen shift)

---

COC/N=C(\C)C(C)N(C)N
COCN/C(C)=C(\C)N(C)N	3.1 ± 0.8	74.2 ± 0.8  ([1,3] hydrogen shift)

---

C[N+](C)([O-])CCO
C=CO.CN(C)O	8.3 ± 0.5	36.2 ± 0.6
C[N+](C)=CCO.[OH-]	23.4 ± 0.5	46.5 ± 0.6  (loss of hydroxide)
C=[N+](C)CCO.[OH-]	25.0 ± 0.5	50.0 ± 0.5  (loss of hydroxide)
CN(C)C(O)CO	-42.4 ± 0.5	50.4 ± 0.5
CN(C)OCCO	-5.5 ± 0.5	66.0 ± 0.5  ([1,2] shift of a group)
CON(C)CCO	-1.6 ± 0.5	67.8 ± 0.6  ([1,2] shift of a group)

---

C/C=C(/CC)C(O)C=O
C=C[C@]1(CC)[C@H](O)[C@@H]1O	19.8 ± 0.4	41.8 ± 0.4
C/C=C(/CC)[C@@H]1O[C@@H]1O	13.3 ± 0.4	57.3 ± 0.4
C=C/C(=C\O)CC.C=O	26.2 ± 0.4	60.1 ± 0.4  (loss of formaldehyde)
CCC1(CC)OC1C=O	7.7 ± 0.4	69.7 ± 0.5